Lowest calculated barriers found (gas phase, no zero-point energy; reactants and products apart; ±0.7 kcal/mol)

**COCC1OP1.N=CCC(=N)F**

| product | barrier (kcal/mol) | reaction energy (kcal/mol) |
|---|---|---|
| COC[C@@H]1OP1[C@H](N)CC(=N)F | 35 | -25 |
| COC[C@@H]1OP1N[C@@H](F)CC=N | 42 | -33 |
| COCC(OC(=N)CC=N)PF | 43 | -37 |
| COCC=O.N=CCC(=N)PF | 55 | -17 |

**NC1=CCC1P.N[C@@H]1C(=O)[C@H]1O**

| product | barrier (kcal/mol) | reaction energy (kcal/mol) |
|---|---|---|
| N[C@H]1[C@H](O)[C@H]1O[C@]1(N)C=C[C@H]1P | 30 | -17 |

**CCOC1=NC(C)N(C)CO1**

| product | barrier (kcal/mol) | reaction energy (kcal/mol) |
|---|---|---|
| C/C=N\C(=O)OCC.C=NC | 29 | 18 |
| C=C.CC1NC(=O)OCN1C | 51 | 5 |
| CCN1C(=O)OCN(C)C1C | 62 | -17 |
| CCO/C=N/C(C)N(C)C=O | 83 | -5 |

**C#CC(C)(O)N(Cl)[SiH2]C**

| product | barrier (kcal/mol) | reaction energy (kcal/mol) |
|---|---|---|
| C#CC(C)=O.C[SiH2]NCl | 42 | 9 |
| C#C[C@@](C)(O)N[Si@H](C)Cl | 47 | -71 |
| C=C(O)C(=C)[SiH](C)NCl | 54 | -29 |
| C#C.C[SiH2]N(Cl)C(C)=O | 54 | -3 |
| C.C#CC(=O)N(Cl)[SiH2]C | 80 | -2 |

**C/C(O)=C(\C)N(N)C#CO**

| product | barrier (kcal/mol) | reaction energy (kcal/mol) |
|---|---|---|
| CC(=O)/C(C)=N/C#CO.N | 29 | -27 |
| C#CO.CC(=O)/C(C)=N/N | 47 | -10 |

**SC1N=CC=CO1**

| product | barrier (kcal/mol) | reaction energy (kcal/mol) |
|---|---|---|
| O=C/C=C\N=C\S | 17 | 3 |
| SC1C=CN=CO1 | 35 | -3 |
| SC1=NC=CCO1 | 48 | -4 |